Calculated reaction energies (electronic energies, gas phase; products apart; ±3 kJ/mol)

product, reaction energy (kJ/mol)

# CN=C=C[Si@H](C)[C@H](Br)[C@H](O)S
CN=C=C[Si@H](C)[C@H](Br)C=S.O	47
CN=C=C[Si@H](C)[C@H](Br)C=O.S	53
CN=C=C[SiH](C)CBr.OC=S	48

---

# C=NO/C(=C\Br)CC
C#N.CCC(=O)CBr	-164